Calculated relative energies of isomers, kcal/mol (electronic energies, gas phase; best shapes found; ±0.6 kcal/mol)

N[C@H]1C[C@H](O)CN1  0.0
CC(N)NCC=O  6.4
CNC(N)CC=O  8.3
N=CCC(O)CN  9.6

C/C=C/CC(=C=S)CN  0.0
C[C@H]1C(=S)[C@]2(CN)C[C@H]12  1.5
C=C[C@H]1C[C@]1(C=S)CN  3.6
C=CC(C)SC#CCN  14.4

C[C@H]1CS[C@H](F)C(C)(C)C1  0.0
CC(C)C1(F)SCC1(C)C  9.8
CC(C)=C(F)SCC(C)C  16.8

C[C@H]1NC=C[C@@H](S)N1O  0.0
C[C@H]1NC[C@H]2S[C@H]2N1O  3.4
CC1NC=CC([S-])[NH+]1O  14.1
CCN/C=C\C(S)N=O  22.3